Isomers by computed energy, kcal/mol (electronic energies, gas phase; best shapes found; from a machine-learned potential)

isomer,energy
C#C/C(=C\O)N(S)C(C)C,0.0
C#CC(C=O)N(S)C(C)C,0.2 ± 0.7
CC(C)N(S)C1=C=COC1,12.5 ± 0.7
C#CC(C=[OH+])N([S-])C(C)C,35.5 ± 2.1

isomer,energy
O=CC1(O)CCCCO1,0.0
CCCCOC(=O)C=O,2.3 ± 0.4
O=C/C(O)=C/CCCO,11.0 ± 0.4
O=CC(=O)CCCCO,11.8 ± 0.4
C=CCCC(O)(O)C=O,12.9 ± 0.4
O=CCCC/C(O)=C\O,18.8 ± 0.4

isomer,energy
O/C=C1/BC1,0.0
C=C=[BH-]C=[OH+],3.2 ± 0.3
C=C1BC1O,17.2 ± 0.3

isomer,energy
ClC1CC=C(C2CCC2)OC1,0.0
O=CC(Cl)C/C=C/C1CCC1,10.3 ± 0.8
C=CC(O/C=C\Cl)C1CCC1,28.1 ± 0.8
C=C[C-](/[O+]=C\CCl)C1CCC1,66.0 ± 2.1

isomer,energy
FC(F)[C@H]1CC[C@H](C=S)O1,0.0
O=CC(S)C/C=C/C(F)F,3.0 ± 0.7
C=CC(O/C=C\S)C(F)F,20.8 ± 0.7

isomer,energy
CC[C@@H]1C(O)=N[C@H](N)[C@H]1C,0.0
CC[C@@H](C(=N)O)[C@H](C)C=N,13.5 ± 0.7
CCC1=C(O)N[C@H](N)[C@H]1C,15.1 ± 0.7
CCC1=C([O-])[NH2+][C@H](N)[C@H]1C,29.0 ± 0.7
CCC1=C([OH2+])[N-][C@H](N)[C@H]1C,90.2 ± 0.7

isomer,energy
C=CC(N)C=C=O,0.0
N/C=C/C1=CCO1,12.5 ± 0.5
C#COC/C=C/N,34.3 ± 0.5
N[C@H]1C=C2OC[C@@H]21,55.5 ± 0.5

isomer,energy
C=C(CC)CC(N)Cl,0.0
C=C(CC)C(N)CCl,5.2 ± 0.6
CC[C@]1(C)N[C@@H]1CCl,12.1 ± 0.6
C=C(CC)C([NH3+])[CH-]Cl,67.3 ± 0.6

isomer,energy
CN1C=[NH+]C([S-])=CC12CO2,0.0
CN(C=N)C(=C=C=S)CO,3.6 ± 0.7
CN(C=N)C1(C=C=S)CO1,15.6 ± 0.7

isomer,energy
C[C@H](O)[C@@]12CCC[C@@H]1S2,0.0
C[C@H](O)[C@]1(S)C=CCC1,7.1 ± 0.6
C[C@@H]1O[C@@H]2CCC[C@@]21S,12.8 ± 0.6